Calculated start, saddle point and product (electronic energies, gas phase; machine-learned potential, ±0.6 kcal/mol)

CNC(O)N(C)C(N)=S → C/N=C(\N)S.CNC=O

20
reactant, positions in Å
C -0.575 -1.650 1.506
N -1.329 -1.363 0.297
C -0.516 -0.893 -0.779
O -1.239 -0.678 -1.934
N 0.307 0.318 -0.433
C 1.751 0.179 -0.393
C -0.267 1.503 -0.187
N 0.566 2.535 0.114
S -1.932 1.785 -0.195
H -0.053 -0.780 1.920
H -1.254 -2.032 2.264
H 0.162 -2.426 1.296
H -2.050 -0.676 0.479
H 0.227 -1.658 -1.003
H -1.843 0.059 -1.745
H 2.149 0.538 0.557
H 2.004 -0.872 -0.487
H 2.233 0.716 -1.214
H 0.121 3.434 0.157
H 1.538 2.509 -0.133

20
transition state, 18 kcal/mol above the reactant
C -0.714 -1.849 1.442
N -1.477 -1.390 0.299
C -0.891 -1.297 -0.880
O -1.445 -0.698 -1.876
N 0.540 0.396 -0.344
C 1.986 0.380 -0.250
C -0.063 1.535 -0.208
N 0.618 2.696 0.082
S -1.800 1.716 -0.327
H -0.129 -1.026 1.853
H -1.389 -2.242 2.194
H -0.038 -2.642 1.126
H -2.134 -0.631 0.472
H -0.072 -1.969 -1.093
H -1.824 0.197 -1.501
H 2.342 0.772 0.709
H 2.341 -0.645 -0.344
H 2.460 0.961 -1.050
H 0.091 3.539 -0.061
H 1.595 2.745 -0.149

20
product, 7 kcal/mol relative to the reactant
C -0.480 -2.345 1.089
N -1.410 -1.727 0.171
C -1.267 -1.824 -1.163
O -1.824 -1.109 -1.980
N 0.605 0.731 -0.092
C 2.021 0.831 0.224
C -0.032 1.830 -0.170
N 0.455 3.089 0.112
S -1.757 1.872 -0.584
H 0.318 -1.655 1.362
H -0.999 -2.673 1.987
H -0.041 -3.218 0.612
H -1.880 -0.891 0.482
H -0.608 -2.650 -1.469
H -1.756 0.707 -1.269
H 2.186 1.214 1.236
H 2.469 -0.158 0.163
H 2.560 1.480 -0.476
H -0.014 3.858 -0.330
H 1.453 3.186 0.184

Changing bonds at start, saddle and product (Å; atoms numbered as listed): C3-N5 1.51, 2.28, 3.34; O4-H15 0.97, 1.04, 1.95; S9-H15 2.32, 1.92, 1.35


CN(C)CCOC=N → C=CN(C)C.NC=O

20
reactant, positions in Å
C 0.895 0.970 1.825
N 0.806 0.286 0.550
C 2.002 0.534 -0.232
C -0.396 0.706 -0.146
C -0.661 -0.054 -1.432
O -0.605 -1.475 -1.264
C -1.657 -2.044 -0.670
N -2.685 -1.405 -0.294
H 0.971 2.064 1.710
H 0.013 0.750 2.423
H 1.774 0.624 2.366
H 2.104 1.595 -0.511
H 2.876 0.249 0.351
H 1.997 -0.067 -1.139
H -0.353 1.778 -0.414
H -1.243 0.568 0.523
H -1.639 0.230 -1.816
H 0.096 0.156 -2.183
H -1.492 -3.114 -0.577
H -3.354 -2.050 0.112

20
transition state, 49 kcal/mol above the reactant
C 0.600 0.634 1.695
N 0.837 0.248 0.316
C 2.066 0.863 -0.164
C -0.292 0.586 -0.514
C -0.388 -0.052 -1.759
O -1.534 -1.574 -1.674
C -1.838 -1.870 -0.482
N -2.244 -0.938 0.355
H 0.457 1.720 1.805
H -0.288 0.133 2.075
H 1.451 0.341 2.308
H 2.014 1.962 -0.138
H 2.901 0.543 0.458
H 2.261 0.552 -1.187
H -0.618 1.633 -0.493
H -1.363 0.012 0.052
H -0.978 0.408 -2.536
H 0.400 -0.711 -2.090
H -1.694 -2.905 -0.153
H -2.302 -1.284 1.307

20
product, -9 kcal/mol relative to the reactant
C 0.512 1.544 1.586
N 0.241 0.748 0.401
C 1.450 0.315 -0.280
C -0.751 1.287 -0.426
C -0.819 1.193 -1.757
O 0.027 -2.482 -1.489
C -0.676 -2.820 -0.558
N -0.950 -2.061 0.524
H 1.050 2.470 1.349
H -0.425 1.805 2.075
H 1.115 0.963 2.282
H 1.927 1.145 -0.815
H 2.145 -0.074 0.461
H 1.215 -0.481 -0.983
H -1.541 1.786 0.124
H -0.603 -1.108 0.588
H -1.679 1.600 -2.266
H -0.069 0.694 -2.349
H -1.153 -3.810 -0.518
H -1.566 -2.415 1.229

Changing bonds at start, saddle and product (Å; atoms numbered as listed): C4-H16 1.09, 1.34, 2.61; C5-O6 1.43, 1.91, 3.78; N8-H16 2.58, 1.33, 1.02


B[C@H](C)O[C@@H](C)O → BC(C)O.CC=O (loss of acetaldehyde)

18
reactant, positions in Å
B -0.471 2.062 -0.060
C -0.202 0.720 -0.814
C -1.196 0.512 -1.953
O -0.269 -0.455 0.011
C 0.808 -0.574 0.892
C 0.479 -1.679 1.865
O 2.015 -0.816 0.203
H -0.493 3.067 -0.698
H -0.657 2.103 1.115
H 0.802 0.780 -1.259
H -0.970 -0.419 -2.471
H -2.217 0.448 -1.577
H -1.138 1.335 -2.662
H 0.980 0.373 1.412
H -0.418 -1.435 2.428
H 0.302 -2.605 1.319
H 1.310 -1.823 2.552
H 1.927 -1.674 -0.224

18
transition state, 45 kcal/mol above the reactant
B -1.064 1.670 -0.012
C -0.224 0.647 -0.839
C -0.892 0.347 -2.181
O -0.034 -0.609 -0.151
C 1.231 -0.667 0.915
C 0.693 -1.185 2.216
O 1.934 -1.471 0.150
H -1.237 2.751 -0.476
H -1.537 1.380 1.038
H 0.767 1.076 -1.047
H -0.289 -0.364 -2.744
H -1.882 -0.083 -2.039
H -0.988 1.260 -2.764
H 1.540 0.389 0.960
H -0.001 -0.481 2.671
H 0.205 -2.144 2.055
H 1.540 -1.334 2.885
H 0.829 -1.261 -0.560

18
product, 8 kcal/mol relative to the reactant
B -2.414 1.275 -0.705
C -1.008 0.656 -0.947
C -0.824 0.074 -2.351
O -0.660 -0.295 0.052
C 2.492 -0.866 1.390
C 1.546 -0.755 2.540
O 2.173 -0.827 0.223
H -2.840 2.034 -1.520
H -3.041 1.043 0.278
H -0.338 1.535 -0.875
H 0.198 -0.283 -2.476
H -1.492 -0.773 -2.502
H -1.022 0.823 -3.117
H 3.556 -0.998 1.649
H 1.808 0.124 3.130
H 0.517 -0.682 2.200
H 1.678 -1.623 3.189
H 0.266 -0.536 -0.077

Changing bonds at start, saddle and product (Å; atoms numbered as listed): O4-C5 1.40, 1.66, 3.47; O7-H18 0.96, 1.33, 1.95; O4-H18 2.52, 1.16, 0.97